Calculated reactions, lowest barriers found (gas phase, no zero-point energy; relative to separate molecules; products apart, ions in contact)

product, reaction energy, barrier (kJ/mol)

NC[C@@H]1N[C@H]1Cl.O=C1CCC1
OC1(NC[C@@H]2N[C@H]2Cl)CCC1	-35 ± 3	138 ± 3  (addition)
CCCC(=O)N1[C@@H](Cl)[C@@H]1CN	-139 ± 3	271 ± 3
NC/C=C/NCCCC#[O+].[Cl-]	104 ± 9	328 ± 9


C=C=C(O)C(N)N
C=C1[NH2+]C(N)[C-]1O	177 ± 2	208 ± 2  (ring closure (ring of 4))
C=C=C(O)C=N.N	36 ± 2	214 ± 2  (loss of ammonia)
CC#CO.N=CN	81 ± 2	224 ± 2
CC(=C=O)C(N)N	-84 ± 2	260 ± 2
C#C/C(O)=C/N.N	53 ± 2	264 ± 2  (loss of ammonia)
C=C=CO.N=CN	60 ± 2	271 ± 2
C=C=C=O.NCN	96 ± 2	406 ± 2